Calculated reaction path (electronic energies, gas phase; ±0.8 kcal/mol)

CCS[Si](F)(/C=C(\C)N)NC → CCS[Si](F)(CC(C)=N)NC ([1,3] hydrogen shift)

Start (Å)
C 0.65 2.22 3.07
C 0.70 1.15 2.00
S 0.84 1.95 0.36
Si 0.77 0.22 -0.87
F 0.61 0.87 -2.33
C -0.61 -0.93 -0.58
C -1.91 -0.71 -0.86
C -2.44 0.54 -1.49
N -2.90 -1.62 -0.55
N 2.22 -0.62 -0.67
C 2.52 -1.94 -1.23
H 1.55 2.84 3.05
H 0.57 1.76 4.06
H -0.21 2.87 2.93
H -0.20 0.54 2.01
H 1.56 0.49 2.14
H -0.37 -1.88 -0.10
H -1.69 1.32 -1.53
H -3.29 0.91 -0.91
H -2.79 0.34 -2.50
H -2.61 -2.57 -0.38
H -3.75 -1.56 -1.08
H 3.04 -0.08 -0.46
H 1.59 -2.46 -1.43
H 3.08 -1.88 -2.16
H 3.09 -2.54 -0.52

Saddle point (Å), 60 kcal/mol above the start
C 0.44 1.94 3.12
C 0.50 0.92 1.99
S 0.66 1.79 0.40
Si 0.83 0.15 -0.94
F 0.92 0.95 -2.33
C -0.61 -0.95 -0.90
C -1.96 -0.41 -0.97
C -2.49 0.67 -1.84
N -2.65 -1.05 -0.07
N 2.25 -0.71 -0.60
C 2.54 -2.08 -1.00
H 1.34 2.55 3.13
H 0.34 1.44 4.08
H -0.41 2.61 2.99
H -0.40 0.31 1.97
H 1.36 0.26 2.11
H -0.54 -1.87 -1.49
H -1.85 1.55 -1.72
H -3.52 0.94 -1.60
H -2.42 0.37 -2.89
H -1.54 -1.59 0.19
H -3.67 -1.02 -0.04
H 3.07 -0.18 -0.36
H 1.61 -2.62 -1.13
H 3.10 -2.14 -1.93
H 3.11 -2.60 -0.22

Product (Å), -1 kcal/mol from the start
C 0.03 1.73 3.20
C 0.27 0.79 2.03
S 0.56 1.80 0.52
Si 0.85 0.24 -0.86
F 0.84 0.98 -2.28
C -0.54 -1.02 -0.92
C -1.90 -0.40 -0.78
C -2.44 0.33 -1.99
N -2.50 -0.50 0.34
N 2.29 -0.57 -0.53
C 2.69 -1.88 -1.03
H 0.90 2.36 3.38
H -0.17 1.15 4.10
H -0.83 2.37 3.01
H -0.60 0.16 1.85
H 1.14 0.16 2.20
H -0.46 -1.54 -1.88
H -1.75 1.12 -2.29
H -3.41 0.77 -1.78
H -2.52 -0.36 -2.83
H -0.40 -1.74 -0.12
H -3.40 -0.01 0.30
H 3.06 -0.02 -0.18
H 1.80 -2.45 -1.30
H 3.33 -1.81 -1.92
H 3.22 -2.44 -0.27

Changing bonds at start, saddle and product (Å; atoms numbered as listed): N9-H21 1.01, 1.26, 2.48; C6-H21 2.59, 1.57, 1.09